Loss of hydrogen sulfide, calculated barrier (gas phase, electronic energies; closed-shell steps only; machine-learned potential, ±2 kJ/mol)

(barrier; kJ/mol)
CSC[C@@H](O)[C@H](N)S | CSCC(O)C=N.S | 196
SC1(S)CC1 | S.S=C1CC1 | 212
C[C@H](C(=N)S)[C@@H](C)O | CC(=C=N)C(C)O.S | 291
CCC(CS)CC#N | C=C(CC)CC#N.S | 315
CC/C=C/S | C#CCC.S | 361
C=C(S)CN(C)CCC | C#CCN(C)CCC.S | 362